Easiest reactions found, calculated (electronic energies, gas phase; ±2 kJ/mol)

C=C1N=C(C)SN1

| product | barrier (kJ/mol) | reaction energy (kJ/mol) |
|---|---|---|
| Cc1nsc(C)n1 | 215 | -125 |
| CC(=S)/N=C1/CN1 | 222 | +123 |
| C=C1N=S=C(C)N1 | 302 | +70 |
| C=C=NC(=C)NS | 307 | +145 |
| CC1=N/C(=[NH+]/[S-])C1 | 384 | +118 |